Calculated reactions (gas phase, electronic energies; relative to the pair in contact; ±0.7 kcal/mol)

Reactant: C[N+](=O)[O-].O=S(=O)(Cl)C[S-]
Product: CN=O.O=S(=O)(Cl)CS[O-]
Barrier: 37.8 kcal/mol